Loss of propene, calculated barrier and reaction energy (gas phase, electronic energies; products apart; closed-shell steps only; machine-learned potential)

barrier, reaction energy in kcal/mol
- C=CCN(CO)C(C)(C)F → C=CC.CC(C)(F)/N=C\O: 60.8 ± 0.7, -1.0 ± 0.7
- C/C=C/C(C)(O)C(C)C → C=CC.CC/C=C(/C)O: 61.3 ± 0.4, +21.7 ± 0.4
- CC(=C=NS)OC(C)C → C=CC.CC(=O)/C=N/S: 44.8 ± 0.6, -6.2 ± 0.6
- CC(=C=NS)OC(C)C → C=CC.CC(=O)/C=N\S: 45.9 ± 0.6, -1.5 ± 0.6
- C=CCN(S)C=C → C=C=NS.C=CC: 62.4 ± 0.5, +21.4 ± 0.5
- C=C(C)C(C)(N)CCC → C=CC.CCCC(C)=N: 102.1 ± 0.6, +17.0 ± 0.6
- C/C=C/C(C)(O)C(C)C → C=CC.CC(=O)C(C)C: 83.5 ± 0.4, +10.7 ± 0.4
- CCCO[C@H](SS)[C@@H](C)CO → C=CC.C[C@@H](CO)[C@H](O)SS: 77.2 ± 0.8, +14.8 ± 0.8